Computed reactions and their energies (gas phase, electronic energies; products apart; closed-shell steps only; ±0.6 kcal/mol)

CC(C)(C)[C:1]#[N+:2][BH2-:3]C → CC(C)(C)[C:1]1=[NH+:2][BH-:3]1C (rearrangement): broken B3–H4; formed C1–B3, N2–H4; reaction energy 9 kcal/mol

CC(C)(C)[C:1]#[N+][BH2-:3][CH3:2] → CC(C)(C)[C:1](=N[BH2:3])[CH3:2] ([1,3] shift of a group): broken C2–B3; formed C1–C2; reaction energy -15 kcal/mol

CC(C)(C)[C:1]#[N+][BH2-:3][CH3:2] → CC(C)(C)/[CH:1]=N\[BH:3][CH3:2] (rearrangement): broken C2–H4, B3–H5; formed C1–H4, C2–H5; reaction energy -21 kcal/mol

C[BH2-][N+]#[C:1][C:2](C)(C)[CH3:3] → C[BH2-][N+]#[CH:1].C[C:2](C)=[CH2:3] (fragmentation): broken C1–C2, C3–H4; formed C1–H4; reaction energy 34 kcal/mol

---

N=Nc1c(CO)c[nH:2][cH:1]1 → N=NC1=C(CO)C=[N:2][CH2:1]1 ([1,5] hydrogen shift): broken N2–H3; formed C1–H3; reaction energy 12 kcal/mol

N=Nc1c[nH][cH:1][c:2]1C[OH:3] → N=NC1=CN[CH2:1][C:2]12C[O:3]2 (rearrangement): broken O3–H4; formed C1–H4, C2–O3; reaction energy 31 kcal/mol

N=Nc1c[nH]c[c:1]1[CH2:2][OH:3] → N=Nc1c[nH]c[cH:1]1.[CH2:2]=[O:3] (loss of formaldehyde): broken C1–C2, O3–H4; formed C1–H4; reaction energy 19 kcal/mol

---

C[C:1]1(N)C(N)=C[NH:2]1 → C/[C:1](N)=C(/N)C=[NH:2] (ring opening): broken C1–N2; reaction energy -21 kcal/mol

C[C:1]1([NH2:2])C(N)=C[NH:3]1 → C[C:1](/C(N)=C\[NH2:3])=[NH:2] (rearrangement): broken C1–N3, N2–H4; formed N3–H4; reaction energy -21 kcal/mol

CC1([NH2:1])C(N)=C[NH:2]1 → CC1([NH3+:1])C(N)=C[N-:2]1 ([1,3] hydrogen shift): broken N2–H3; formed N1–H3; reaction energy 50 kcal/mol

---

C[C@H](N)[C@@H](OO)[O:1][CH2:2][OH:3] → C[C@H](N)[C@@H](OO)[OH:1].[CH2:2]=[O:3] (loss of formaldehyde): broken O1–C2, O3–H4; formed O1–H4; reaction energy 18 kcal/mol

OCO[C@H](OO)[C@H:2]([CH3:1])[NH2:3] → OCOC(OO)[CH:2]=[CH2:1].[NH3:3] (loss of ammonia): broken C1–H4, C2–N3; formed N3–H4; reaction energy 21 kcal/mol